Calculated start, saddle point and product (gas phase, no zero-point energy; machine-learned potential, ±3 kJ/mol)

O=C=C1COCC=N1 → O=C1C2=NC1COC2 (ring closure (ring of 4))

Start (Å)
O -3.456 -1.006 0.184
C -2.369 -0.613 0.088
C -1.117 -0.186 0.022
C -0.089 -0.583 1.041
O 1.114 -0.910 0.368
C 1.587 0.205 -0.356
C 0.504 0.886 -1.149
N -0.751 0.683 -1.020
H 0.096 0.252 1.727
H -0.387 -1.455 1.617
H 2.350 -0.171 -1.038
H 2.068 0.930 0.314
H 0.818 1.590 -1.914

Saddle point (Å), 235 kJ/mol above the start
O -2.045 -1.344 -1.259
C -1.338 -0.648 -0.643
C -1.112 0.257 0.456
C -0.215 -0.165 1.552
O 0.923 -0.698 0.810
C 1.238 -0.142 -0.447
C 0.077 0.623 -1.142
N -0.636 1.357 -0.246
H 0.073 0.696 2.154
H -0.560 -0.988 2.169
H 1.591 -0.960 -1.071
H 2.043 0.593 -0.334
H 0.327 1.043 -2.118

Product (Å), 184 kJ/mol from the start
O -1.886 -1.317 -1.287
C -1.172 -0.516 -0.773
C -1.072 0.328 0.483
C -0.224 -0.164 1.597
O 0.823 -0.763 0.763
C 1.209 -0.103 -0.440
C -0.047 0.449 -1.209
N -0.543 1.367 -0.160
H 0.163 0.649 2.207
H -0.611 -0.983 2.191
H 1.716 -0.863 -1.029
H 1.881 0.732 -0.238
H 0.134 0.805 -2.222

Bond lengths, start to saddle to product (Å; atoms in order): C2–C7 3.47, 1.97, 1.54


CO[C@@H]1N(S)N[C@]1(C)CN → CO[C@H](N=S)[C@](C)(N)CN

Start (Å)
C 0.726 2.331 -0.855
O -0.129 1.244 -1.170
C 0.453 0.001 -0.944
N -0.110 -1.053 -1.805
S -0.792 -0.683 -3.299
N -1.024 -1.487 -0.721
C -0.129 -0.790 0.254
C 0.901 -1.705 0.886
C -0.934 -0.001 1.261
N -0.058 0.796 2.123
H 0.952 2.351 0.213
H 1.654 2.264 -1.427
H 0.197 3.235 -1.137
H 1.541 0.073 -1.017
H -1.608 0.332 -2.955
H -0.928 -2.497 -0.648
H 0.420 -2.421 1.556
H 1.630 -1.130 1.459
H 1.437 -2.258 0.115
H -1.569 -0.709 1.808
H -1.588 0.672 0.714
H -0.600 1.499 2.605
H 0.363 0.220 2.839

Saddle point (Å), 145 kJ/mol above the start
C 1.241 2.226 -0.886
O 0.250 1.283 -1.263
C 0.596 -0.022 -0.994
N -0.007 -1.029 -1.942
S -1.268 -0.461 -3.058
N -0.906 -1.499 -0.856
C -0.156 -0.713 0.178
C 0.723 -1.598 1.034
C -1.096 0.170 0.974
N -0.337 0.981 1.922
H 1.365 2.253 0.197
H 2.195 1.992 -1.363
H 0.893 3.191 -1.240
H 1.682 -0.136 -0.966
H -1.848 -0.998 -1.556
H -0.892 -2.512 -0.764
H 0.120 -2.224 1.695
H 1.384 -0.985 1.644
H 1.339 -2.243 0.408
H -1.851 -0.474 1.444
H -1.607 0.833 0.280
H -0.877 1.789 2.197
H -0.138 0.463 2.767

Product (Å), -59 kJ/mol from the start
C 0.201 2.335 -1.647
O -0.417 1.156 -1.162
C 0.495 0.169 -0.786
N 1.052 -0.651 -1.852
S 0.436 -0.579 -3.288
N -1.402 -1.292 -0.459
C -0.223 -0.762 0.214
C 0.670 -1.924 0.622
C -0.602 0.070 1.448
N 0.566 0.662 2.098
H 0.871 2.752 -0.893
H 0.761 2.146 -2.565
H -0.595 3.043 -1.860
H 1.356 0.616 -0.276
H -2.033 -0.538 -0.703
H -1.895 -1.929 0.152
H 0.175 -2.502 1.405
H 1.626 -1.568 1.007
H 0.865 -2.573 -0.225
H -1.180 -0.590 2.107
H -1.257 0.877 1.127
H 0.282 1.395 2.732
H 1.056 -0.027 2.653

Changing bonds at start, saddle and product (Å; atoms numbered as listed): N4–N6 1.48, 1.49, 2.89; S5–H15 1.35, 1.70, 3.57; N6–H15 2.94, 1.28, 1.01